Calculated reaction energies (gas phase, no zero-point energy; reactants and products apart; closed-shell steps only; machine-learned potential)

From C=C/C=N\CP.C=CC1=P(C)=C1
* CP1C2=CCC[C@@H](/C=N\CP)[C@@H]21, energy change -42.0 ± 0.8 kcal/mol
* CP1C2=CCC[C@@H](/C=N\CP)[C@H]21, energy change -40.7 ± 0.8 kcal/mol
From CC(=N)C(=N)O.NNC(O)=C=O
* CC(=N)C(N)(O)C(=O)C(=O)NN, energy change -51.9 ± 0.8 kcal/mol
From C=C(C)C1(S/C(O)=N\O)CN1
* C=C(C)C1(SC(=O)NO)CN1, energy change -10.0 ± 0.8 kcal/mol
* C/C(CN(O)C(O)=S)=C1\CN1, energy change -0.4 ± 0.8 kcal/mol
* C=C(C)C1=NC1.O/N=C(/O)S, energy change +21.1 ± 0.8 kcal/mol
From C[C@@H]1[C@H](CN)C[C@]1(C)F
* C=C1C[C@@H](CN)[C@H]1C.F, energy change +20.5 ± 0.6 kcal/mol
* C=C1C[C@](C)(F)[C@@H]1C.N, energy change +15.1 ± 0.6 kcal/mol
From C/C=C(/CC)CC(C)N
* C=C(CC)CC.CC=N, energy change +19.4 ± 0.6 kcal/mol
From C=C1O[C@@]2(N)CCC[C@@]12C
* CC(=O)C1(C)CCCC1=N, energy change -14.3 ± 0.7 kcal/mol
* C=C(O)C1(C)CCCC1=N, energy change -5.7 ± 0.7 kcal/mol
* C=C=C(C)CCCC(N)=O, energy change +5.4 ± 0.7 kcal/mol
* C=C1OC(=N)CCCC1C, energy change +1.7 ± 0.7 kcal/mol
From CON(C)C(F)=S
* C/N=C(\F)S.C=O, energy change -14.8 ± 0.5 kcal/mol
* C/N=C(/F)S.C=O, energy change -14.8 ± 0.5 kcal/mol
* CO/N=C(\F)SC, energy change +0.7 ± 0.5 kcal/mol
From CSC(=S)CCC=O
* CSC1=CCC(O)S1, energy change +0.5 ± 0.6 kcal/mol
* CSC1(S)CC=CO1, energy change +11.3 ± 0.6 kcal/mol
* CS/C(S)=C/CC=O, energy change +11.8 ± 0.6 kcal/mol
* CS.O=CCC=C=S, energy change +37.2 ± 0.6 kcal/mol
* CSC(=S)C/C=C/O, energy change +8.5 ± 0.6 kcal/mol
* C=C(S)SC.C=C=O, energy change +33.5 ± 0.6 kcal/mol
* COC1CCC(=S)S1, energy change +1.8 ± 0.6 kcal/mol
From CC(=O)C(=O)F.CSC(=N)NN
* CS/C(=N/N)NC(C)(O)C(=O)F, energy change -14.7 ± 0.8 kcal/mol
From CCC(S)OCCC=O
* CCC=S.O=CCCO, energy change +15.0 ± 0.6 kcal/mol
* C/C=C/OCCC=O.S, energy change +20.9 ± 0.6 kcal/mol
* CCC(S)OC/C=C/O, energy change +8.7 ± 0.6 kcal/mol
* CC.O=CCCOC=S, energy change +12.4 ± 0.6 kcal/mol
From CC(C)OC(=O)O
* CC(C)O.O=C=O, energy change +1.1 ± 0.3 kcal/mol
* C=CC.O=C(O)O, energy change +19.2 ± 0.3 kcal/mol
* CC1CC(=O)O1.O, energy change +25.9 ± 0.3 kcal/mol
From ClC1=C(Br)CC=CN1
* BrC1=C=NC=CC1.Cl, energy change +60.2 ± 0.6 kcal/mol
* ClC1=NC[C@@H]2C[C@]12Br, energy change +9.0 ± 0.6 kcal/mol
* ClC1(Br)C=CC=CN1, energy change -5.9 ± 0.6 kcal/mol